Loss of hydrogen fluoride: 12 computed examples (gas phase, electronic energies; products apart; closed-shell steps only; from a machine-learned potential)

(barrier, reaction energy; kcal/mol)
- O=C=C1NC1C(=O)F → F.O=C=C1NC1=C=O: 72.1 ± 0.6, 50.2 ± 0.6
- CC/C(CN=O)=N/C(=N)F → CCc1cnoc(=N)n1.F: 40.7 ± 0.7, -15.4 ± 0.7
- C/N=C(\CF)CC=C=N → C=NC(=C)CC=C=N.F: 72.8 ± 0.7, 9.9 ± 0.6
- F[C@H]1C[C@@H]1P → F.PC1C=C1: 81.0 ± 0.4, 38.3 ± 0.3
- CP/C=C(\O)F → CPC=C=O.F: 49.4 ± 0.4, 7.3 ± 0.4
- FSC1COCC1=S → F.S=C1COCC1=S: 50.9 ± 0.6, -2.9 ± 0.6
- CO[SiH2]C(O)(F)CCS → CO/[SiH]=C(/O)CCS.F: 65.9 ± 0.6, 42.3 ± 0.6
- CCC/C(C=S)=N/C(F)S → CCCC(=C=S)/N=C/S.F: 49.5 ± 2.1, 10.0 ± 0.7
- CC1NC(F)=NOC1=O → CC1N=C=NOC1=O.F: 77.9 ± 0.6, 55.5 ± 0.6
- CS/C(=C/CO)C(O)F → CS/C(C=O)=C/CO.F: 42.8 ± 0.6, 9.6 ± 0.6
- C[C@H]1C[C@@]1(F)CCl → CC1C=C1CCl.F: 78.4 ± 0.5, 37.3 ± 0.5
- CC(F)/C(S)=C\CN → C=C/C(S)=C\CN.F: 61.6 ± 0.6, 13.2 ± 0.6